Calculated reaction path (gas phase, electronic energies; machine-learned potential, ±0.03 eV)

C#CSC1=C(S)N[SiH2]O1 → C=C=[S+]C1=C([S-])N[SiH2]O1 ([1,6] hydrogen shift)

14
reactant, positions in Å
C 1.12 -3.27 -0.36
C 1.38 -2.15 -0.76
S 1.71 -0.63 -1.40
C 0.63 0.36 -0.47
C -0.72 0.37 -0.52
S -1.76 -0.62 -1.53
N -1.30 1.30 0.36
Si -0.03 2.11 1.20
O 1.18 1.22 0.47
H 0.93 -4.24 0.01
H -1.10 -1.77 -1.31
H -2.28 1.19 0.56
H -0.06 1.95 2.66
H 0.10 3.54 0.88

14
transition state, 0.71 eV above the reactant
C 0.37 -2.85 -0.64
C 1.35 -2.09 -0.85
S 1.87 -0.58 -1.38
C 0.76 0.43 -0.55
C -0.61 0.26 -0.49
S -1.56 -0.81 -1.42
N -1.17 1.08 0.50
Si 0.05 2.05 1.23
O 1.27 1.33 0.37
H 0.16 -3.77 -0.11
H -0.66 -2.14 -1.06
H -2.17 1.05 0.59
H 0.21 1.88 2.68
H -0.05 3.49 0.92

14
product, 0.45 eV relative to the reactant
C 0.36 -2.98 -0.71
C 1.36 -2.14 -0.81
S 1.83 -0.59 -1.24
C 0.72 0.45 -0.49
C -0.70 0.32 -0.44
S -1.66 -0.62 -1.42
N -1.20 1.19 0.51
Si 0.04 2.15 1.22
O 1.24 1.41 0.34
H 0.46 -3.92 -0.19
H -0.62 -2.70 -1.13
H -2.21 1.24 0.56
H 0.23 1.95 2.66
H -0.05 3.59 0.92

Bond lengths, start to saddle to product (Å; atoms in order): S6-H11 1.34, 1.64, 2.34; C1-H11 2.84, 1.32, 1.10


N[C@@H](O)[C@@]1(CF)C[C@@H]1O → N.O=C[C@@]1(CF)C[C@@H]1O (loss of ammonia)

19
reactant, positions in Å
N -1.36 1.31 -1.25
C -1.22 0.65 0.03
O -2.18 -0.39 0.11
C 0.14 0.03 0.27
C 1.25 1.02 0.40
F 1.07 1.79 1.54
C 0.26 -1.23 1.10
C 0.45 -1.28 -0.38
O 1.73 -1.43 -0.93
H -0.85 0.81 -1.97
H -1.03 2.26 -1.22
H -1.41 1.40 0.80
H -2.96 -0.05 -0.34
H 1.28 1.71 -0.45
H 2.21 0.52 0.48
H -0.65 -1.66 1.51
H 1.15 -1.31 1.71
H -0.35 -1.72 -0.97
H 2.00 -2.34 -0.81

19
transition state, 1.71 eV above the reactant
N -1.43 1.16 -1.24
C -1.22 0.61 0.21
O -2.25 -0.27 0.18
C 0.16 0.02 0.34
C 1.30 0.98 0.38
F 1.22 1.76 1.53
C 0.27 -1.24 1.18
C 0.38 -1.32 -0.31
O 1.63 -1.52 -0.92
H -0.68 0.94 -1.89
H -1.70 2.13 -1.31
H -1.34 1.46 0.89
H -2.27 0.35 -1.08
H 1.28 1.67 -0.47
H 2.25 0.46 0.38
H -0.64 -1.60 1.62
H 1.18 -1.35 1.74
H -0.48 -1.73 -0.83
H 1.86 -2.44 -0.80

19
product, 0.17 eV relative to the reactant
N -0.83 1.18 -2.10
C -1.43 0.41 0.95
O -2.36 -0.36 0.96
C -0.02 -0.02 0.75
C 1.01 1.06 0.75
F 1.20 1.52 2.05
C 0.36 -1.38 1.30
C 0.15 -1.21 -0.16
O 1.24 -1.17 -1.04
H -0.08 0.53 -2.30
H -0.91 1.80 -2.89
H -1.59 1.49 1.07
H -1.68 0.63 -2.07
H 0.68 1.91 0.14
H 1.96 0.70 0.38
H -0.40 -1.91 1.86
H 1.38 -1.47 1.65
H -0.77 -1.59 -0.57
H 1.58 -2.06 -1.12

Changing bonds at start, saddle and product (Å; atoms numbered as listed): N1-C2 1.45, 1.56, 3.19; O3-H13 0.96, 1.40, 3.26; N1-H13 2.29, 1.18, 1.01